Loss of hydrogen fluoride: 15 computed examples (gas phase, electronic energies; products apart; closed-shell steps only)

(reaction energy; kcal/mol)
CC[C@H](C)[C@]1(F)CN=C1C → CC/C(C)=C1/CN=C1C.F: +11.1 ± 0.7
CN[C@H](N[C@H](C)F)C(N)N → C/C=N/C(NC)C(N)N.F: +13.6 ± 0.7
CC(C)[Si@H](N[C@H](C)N)[C@H](C)F → C/C=[Si](/NC(C)N)C(C)C.F: +29.9 ± 0.8
NCN1CC=CC1(F)Cl → F.NCn1cccc1Cl: -5.5 ± 0.6
C=C(C)[C@H](Cl)[C@@H](O)F → C=C(C)C(Cl)C=O.F: +12.9 ± 0.6
C[C@]1(N)[C@H]2C[C@@](F)(CCl)[C@H]21 → C[C@]1(N)[C@H]2C=C(CCl)[C@H]21.F: +26.8 ± 0.7
C=CN(CCO)C(C)(O)F → C=CN(CCO)C(C)=O.F: -3.2 ± 0.7
NC(=O)CC(F)F → F.NC(=O)/C=C\F: +20.9 ± 0.5
C=C=C(C)[Si@H]1C[C@H]1F → C=C=C(C)[SiH]1C=C1.F: +9.8 ± 0.6
OC1(F)CP1 → F.OC1=CP1: +29.4 ± 0.3
C[C@H]1C[C@@H](C)[C@@](F)(PCN)C1 → C[C@@H]1C/C(=P\CN)[C@H](C)C1.F: +9.3 ± 0.8
CS[C@H](Br)[C@@H](C)C[C@@H](O)F → CS[C@H](Br)[C@@H](C)CC=O.F: +10.6 ± 0.7
CC/C(C=O)=C(\N)CF → C=C(N)/C(C=O)=C/C.F: +17.6 ± 0.6
NC[C@H]1C[SiH2]C[C@@H]1CF → C=C1C[SiH2]CC1CN.F: +11.8 ± 0.6
CC(C)=C(S)C(C)F → C=C(C)/C(S)=C\C.F: +14.3 ± 0.6